Easiest reactions found, calculated (gas phase, no zero-point energy; reactants and products apart; closed-shell steps only)

Start: OCP1CC1

| product | barrier (eV) | reaction energy (eV) |
|---|---|---|
| C=PCCO | 2.54 ± 0.02 | 0.03 ± 0.02 |
| CC/P=C/O | 2.79 ± 0.09 | -0.14 ± 0.02 |
| OP1CCC1 | 2.85 ± 0.02 | -1.10 ± 0.02 |
| CCPC=O | 2.85 ± 0.02 | -0.38 ± 0.02 |
| O=CP1CC1.[H][H] | 3.90 ± 0.02 | 1.03 ± 0.02 |

Start: C/C(=C/S)C1=CSC1

| product | barrier (eV) | reaction energy (eV) |
|---|---|---|
| C=C(C=S)/C(C)=C\S | 1.26 ± 0.02 | 0.05 ± 0.02 |
| CC1=C[SH+]C/C1=C\[S-] | 1.34 ± 0.02 | 0.88 ± 0.02 |
| CC(C=S)=C1CSC1 | 2.26 ± 0.03 | -0.07 ± 0.02 |

Start: CC(=O)C(C)=S.O=C1NN2CN12

| product | barrier (eV) | reaction energy (eV) |
|---|---|---|
| CC(=S)C(C)(O)OC1=NN2CN12 | 1.01 ± 0.04 | 0.28 ± 0.04 |
| CC(=O)C(C)SOC1=NN2CN12 | 1.74 ± 0.04 | 0.72 ± 0.04 |

Start: C[C@@]1(Br)OC[C@@]12CCCS2

| product | barrier (eV) | reaction energy (eV) |
|---|---|---|
| Br.C=C1OCC12CCCS2 | 1.43 ± 0.03 | 0.97 ± 0.03 |
| C=C1CCCS1.CC(=O)Br | 2.76 ± 0.03 | -0.09 ± 0.03 |
| C/C(Br)=C1\CCCS1.C=O | 2.84 ± 0.09 | 0.58 ± 0.03 |
| C=CC[C@]1(S)CO[C@@]1(C)Br | 3.67 ± 0.09 | 0.90 ± 0.03 |